Substituent effects on [R]CC(=O)SC with vinyl alcohol (addition), calculated (electronic energies, gas phase; relative to separate molecules; lowest routes found; ±0.03 eV)

R = chloro: C=CO.CSC(=O)CCl → CS/C(=C/Cl)OC(C)O

| R | barrier (eV) | reaction energy (eV) |
|---|---|---|
| vinyl | 1.48 | -0.26 |
| amino | 1.63 | -0.28 |
| chloro | 1.64 | -0.16 |
| dimethylphosphino | 1.73 | -0.11 |
| cyclopropyl | 1.78 | -0.15 |
| carboxymethyl | 1.78 | -0.11 |
| hydroxymethyl | 1.85 | -0.04 |